Calculated reactions, lowest barriers found (gas phase, no zero-point energy; reactants and products apart; closed-shell steps only)

Start: C#CN1C(C)=CC1C
1. C#C/N=C(C)/C=C/C; activation energy 24.1 ± 0.6 kcal/mol, reaction energy -20.2 ± 0.6 kcal/mol
2. C=C=N/C(C)=C\C=C; activation energy 32.8 ± 0.6 kcal/mol, reaction energy -27.9 ± 0.6 kcal/mol
3. C=C=CC(C)N=C=C; activation energy 49.9 ± 0.6 kcal/mol, reaction energy -8.6 ± 0.6 kcal/mol
4. C#C/N=C/C.C#CC; activation energy 62.7 ± 2.1 kcal/mol, reaction energy 23.4 ± 0.6 kcal/mol

* * *

Start: CCNC(=S)CCF
1. CC/N=C(/S)CCF; activation energy 40.4 ± 0.6 kcal/mol, reaction energy 15.5 ± 0.6 kcal/mol
2. C=C.N=C(S)CCF; activation energy 59.4 ± 0.6 kcal/mol, reaction energy 35.4 ± 0.6 kcal/mol
3. C=CC(=S)NCC.F; activation energy 61.4 ± 0.6 kcal/mol, reaction energy 12.8 ± 0.6 kcal/mol
4. CC/N=C(\S)CCF; activation energy 76.7 ± 0.6 kcal/mol, reaction energy 13.0 ± 0.6 kcal/mol
5. CC[NH2+]/C([S-])=C\CF; activation energy 80.6 ± 0.6 kcal/mol, reaction energy 33.8 ± 0.6 kcal/mol
6. C=C.NC(=S)CCF; activation energy 87.6 ± 0.6 kcal/mol, reaction energy 23.3 ± 0.6 kcal/mol
7. CCF.CCN=C=S; activation energy 91.4 ± 0.6 kcal/mol, reaction energy 15.9 ± 0.6 kcal/mol

* * *

Start: C=C(O)OC1(O)CCC[SiH2]1
1. CC(=O)O.O=C1CCC[SiH2]1; activation energy 24.7 ± 0.7 kcal/mol, reaction energy -15.5 ± 0.7 kcal/mol
2. CC(=O)O.OC1=CCC[SiH2]1; activation energy 32.1 ± 0.7 kcal/mol, reaction energy -12.4 ± 0.7 kcal/mol
3. C=C(O)O.O=C1CCC[SiH2]1; activation energy 43.3 ± 0.7 kcal/mol, reaction energy 11.4 ± 0.7 kcal/mol
4. CC(=O)OC1(O)CCC[SiH2]1; activation energy 49.8 ± 0.7 kcal/mol, reaction energy -29.5 ± 0.7 kcal/mol

* * *

Start: C/N=C(/C)OC(O)CCS
1. CNC(C)=O.O=CCCS; activation energy 36.8 ± 0.7 kcal/mol, reaction energy -7.3 ± 0.7 kcal/mol
2. CNC(C)=O.O/C=C/CS; activation energy 50.6 ± 0.7 kcal/mol, reaction energy 1.3 ± 0.7 kcal/mol
3. C/N=C(/C)O.O/C=C/CS; activation energy 61.8 ± 0.7 kcal/mol, reaction energy 15.8 ± 0.7 kcal/mol
4. C=C(NC)OC(O)CCS; activation energy 61.8 ± 0.7 kcal/mol, reaction energy 6.8 ± 0.7 kcal/mol
5. C=C=NC.OC(O)CCS; activation energy 61.9 ± 0.7 kcal/mol, reaction energy 29.8 ± 0.7 kcal/mol
6. C/N=C(/C)O/C=C\CS.O; activation energy 71.5 ± 0.7 kcal/mol, reaction energy 19.0 ± 0.7 kcal/mol

* * *

Start: BrC1OCOO[SiH2]1
1. O[Si@@H]1OCO[C@H]1Br; activation energy 32.0 ± 0.6 kcal/mol, reaction energy -105.0 ± 0.5 kcal/mol
2. Br[SiH]1COCOO1; activation energy 32.4 ± 0.5 kcal/mol, reaction energy -34.6 ± 0.5 kcal/mol
3. O[Si@@H]1OCO[C@@H]1Br; activation energy 35.6 ± 2.1 kcal/mol, reaction energy -105.9 ± 0.5 kcal/mol
4. Br[SiH2]C1OCOO1; activation energy 35.8 ± 0.5 kcal/mol, reaction energy 1.5 ± 0.5 kcal/mol
5. O[C@@H]1O[SiH2][C@H](Br)O1; activation energy 49.7 ± 0.7 kcal/mol, reaction energy -69.1 ± 0.5 kcal/mol
6. O[C@@H]1O[SiH2][C@@H](Br)O1; activation energy 53.4 ± 0.8 kcal/mol, reaction energy -69.2 ± 0.5 kcal/mol

* * *

Start: CCCC/C(C)=C(/F)SC
1. C=C(C)C(F)SC.C=CC; activation energy 60.5 ± 0.7 kcal/mol, reaction energy 25.2 ± 0.7 kcal/mol
2. C=S.CCCC/C(C)=C\F; activation energy 80.7 ± 2.1 kcal/mol, reaction energy 28.2 ± 0.7 kcal/mol

* * *

Start: C1=NCON=C1.CCC1(N)CN1
1. CC[C@@]1(N)CN1[C@H]1C=NOCN1; activation energy 42.2 ± 0.8 kcal/mol, reaction energy -14.8 ± 0.8 kcal/mol

* * *

Start: NC/C(S)=C\F.S=C=C1NS1
1. NCC(=S)[C@@H](F)C(=S)[C@@H]1NS1; activation energy 14.7 ± 0.8 kcal/mol, reaction energy -46.8 ± 0.8 kcal/mol
2. NC[C@@H](S)[C@@H](F)C(=S)C1=NS1; activation energy 22.5 ± 0.8 kcal/mol, reaction energy -39.1 ± 0.8 kcal/mol
3. NCC(=S)[C@@H](F)[C@]1(C=S)NS1; activation energy 26.8 ± 0.8 kcal/mol, reaction energy -46.4 ± 0.8 kcal/mol

* * *

Start: CC(Br)(N=O)O[SiH2]N
1. CC(=O)N=O.N[SiH2]Br; activation energy 35.6 ± 0.6 kcal/mol, reaction energy 14.6 ± 2.1 kcal/mol
2. C[C@@]1(Br)NO[Si@@H](N)O1; activation energy 38.8 ± 0.6 kcal/mol, reaction energy -52.5 ± 0.6 kcal/mol
3. Br.C=C(N=O)O[SiH2]N; activation energy 40.5 ± 2.1 kcal/mol, reaction energy 17.4 ± 0.6 kcal/mol
4. N[SiH2]OC(CBr)N=O; activation energy 74.1 ± 0.6 kcal/mol, reaction energy 5.3 ± 0.6 kcal/mol

* * *

Start: C=CO[C@@H](C=C)[C@H](N)[SiH3]
1. NC([SiH3])/C=C/CCC=O; activation energy 30.7 ± 0.6 kcal/mol, reaction energy -17.9 ± 0.6 kcal/mol
2. C/C=C\C(N)[SiH3].C=C=O; activation energy 51.7 ± 0.6 kcal/mol, reaction energy 4.1 ± 0.6 kcal/mol
3. C=C=CC(N)[SiH3].CC=O; activation energy 56.3 ± 0.7 kcal/mol, reaction energy 16.8 ± 0.6 kcal/mol
4. C=C[C@@H]1O[C@H](C)N[C@@H]1[SiH3]; activation energy 57.4 ± 0.6 kcal/mol, reaction energy -18.2 ± 0.6 kcal/mol
5. C=C[C@@H]1O[C@@H](C)N[C@@H]1[SiH3]; activation energy 57.8 ± 0.6 kcal/mol, reaction energy -16.9 ± 0.6 kcal/mol
6. C=C=CC(N)[SiH3].C=CO; activation energy 78.0 ± 0.6 kcal/mol, reaction energy 26.1 ± 0.6 kcal/mol

* * *

Start: CC/C(C)=C(/C)C(C)(O)P
1. CC/C(C)=C(/C)C(C)=P.O; activation energy 50.8 ± 0.7 kcal/mol, reaction energy 4.6 ± 0.7 kcal/mol
2. C=C(P)/C(C)=C(/C)CC.O; activation energy 67.4 ± 0.7 kcal/mol, reaction energy 7.8 ± 0.7 kcal/mol
3. C/C=C(\C)CC.CC(=O)P; activation energy 84.4 ± 0.7 kcal/mol, reaction energy 6.1 ± 0.7 kcal/mol
4. C.CC/C(C)=C(/C)C(=O)P; activation energy 85.9 ± 0.7 kcal/mol, reaction energy 2.3 ± 0.7 kcal/mol

* * *

Start: C=C(F)C1=C(C)CCO1
1. C=C1CCO/C1=C(/C)F; activation energy 42.9 ± 0.6 kcal/mol, reaction energy 4.1 ± 0.6 kcal/mol
2. CC12CCOC1=C(F)C2; activation energy 54.4 ± 0.6 kcal/mol, reaction energy 25.4 ± 0.6 kcal/mol
3. C=C(F)[C-]1[O+]=CCC1C; activation energy 68.1 ± 0.6 kcal/mol, reaction energy 43.5 ± 2.1 kcal/mol
4. C=C(F)C(=O)/C(C)=C\C; activation energy 72.1 ± 0.6 kcal/mol, reaction energy 1.6 ± 0.6 kcal/mol
5. C=C(F)[C-]1[OH+]CC=C1C; activation energy 81.8 ± 0.6 kcal/mol, reaction energy 69.3 ± 0.6 kcal/mol